Computed reactant, transition state and product (gas phase, electronic energies; machine-learned potential, ±2 kJ/mol)

CC(C)(F)[C@@H]1C[C@@H]1O → C=C(C)[C@@H]1C[C@@H]1O.F (loss of hydrogen fluoride)

19
reactant, positions in Å
C 0.14 -1.79 -0.51
C 0.12 -0.59 0.40
C 1.05 -0.74 1.58
F -1.19 -0.52 0.95
C 0.37 0.68 -0.36
C -0.28 1.98 0.07
C -0.69 1.32 -1.21
O -1.95 0.75 -1.38
H 1.12 -1.89 -0.98
H -0.61 -1.68 -1.30
H -0.07 -2.70 0.05
H 0.82 -1.64 2.14
H 2.08 -0.80 1.24
H 0.96 0.12 2.24
H 1.39 0.74 -0.74
H 0.30 2.90 0.03
H -0.98 1.91 0.89
H -0.37 1.77 -2.14
H -2.19 0.31 -0.56

19
transition state, 214 kJ/mol above the reactant
C 0.07 -1.89 -0.42
C 0.48 -0.65 0.26
C 0.85 -0.64 1.63
F -1.60 -0.22 1.09
C 0.60 0.56 -0.57
C 0.19 1.93 -0.10
C -0.56 1.28 -1.24
O -1.86 0.86 -1.14
H 0.92 -2.21 -1.04
H -0.77 -1.69 -1.08
H -0.17 -2.68 0.28
H 1.07 -1.60 2.07
H 1.43 0.20 1.97
H -0.30 -0.41 1.82
H 1.49 0.47 -1.19
H 0.83 2.77 -0.30
H -0.35 1.95 0.84
H -0.33 1.64 -2.23
H -1.97 0.46 -0.24

19
product, 48 kJ/mol relative to the reactant
C 0.27 -1.96 -0.59
C 0.61 -0.73 0.20
C 0.77 -0.74 1.53
F -1.99 0.26 1.83
C 0.78 0.50 -0.62
C 0.36 1.87 -0.12
C -0.42 1.20 -1.21
O -1.71 0.72 -1.00
H 1.03 -2.13 -1.35
H -0.68 -1.81 -1.11
H 0.20 -2.84 0.05
H 0.68 -1.66 2.09
H 1.05 0.15 2.07
H -1.19 -0.19 1.68
H 1.65 0.47 -1.27
H 0.97 2.72 -0.36
H -0.10 1.90 0.86
H -0.31 1.59 -2.21
H -1.95 0.82 -0.08

Changing bonds at start, saddle and product (Å; atoms numbered as listed): C2-F4 1.42, 2.29, 3.22; C3-H14 1.09, 1.19, 2.04; F4-H14 2.59, 1.50, 0.93